Calculated reaction path (gas phase, no zero-point energy; ±0.6 kcal/mol)

Nc1on(F)osc1N → NC(=O)C(N)=S.O=NF (retro-[4+2] cycloaddition)

Start (Å)
N -0.594 1.623 0.434
C -0.516 0.238 0.279
O -0.638 -0.585 1.422
N 0.510 -1.264 1.782
F 1.502 -0.240 1.910
O 1.051 -1.947 0.619
S -0.018 -2.109 -0.652
C -0.305 -0.402 -0.878
N -0.283 0.157 -2.145
H -1.515 1.927 0.719
H 0.084 1.958 1.107
H -0.315 1.166 -2.107
H 0.477 -0.178 -2.715

Saddle point (Å), 0.4 kcal/mol above the start
N -0.694 1.581 0.464
C -0.625 0.188 0.330
O -0.627 -0.597 1.461
N 0.690 -1.199 1.699
F 1.599 -0.110 1.339
O 0.923 -2.142 0.789
S -0.010 -2.107 -0.707
C -0.318 -0.417 -0.835
N -0.177 0.235 -2.054
H -1.645 1.911 0.556
H -0.156 1.895 1.260
H -0.101 1.235 -1.916
H 0.579 -0.131 -2.613

Product (Å), -80.6 kcal/mol from the start
N -1.396 1.327 0.229
C -0.988 0.043 0.373
O -0.985 -0.559 1.425
N 1.722 -0.701 2.072
F 2.011 0.498 1.059
O 1.675 -1.663 1.508
S -1.212 -1.949 -1.492
C -0.504 -0.594 -0.918
N 0.497 0.082 -1.514
H -1.525 1.715 -0.685
H -1.833 1.777 1.014
H 1.077 0.690 -0.956
H 0.900 -0.320 -2.343

Changing bonds at start, saddle and product (Å; atoms numbered as listed): O3–N4 1.38, 1.47, 2.79; O6–S7 1.67, 1.76, 4.17